Calculated start, saddle point and product (gas phase, electronic energies; ±0.6 kcal/mol)

NCOC(N)(O)[SiH2]S → N.NCOC(=O)[SiH2]S (loss of ammonia)

18
reactant, positions in Å
N 0.654 1.637 2.355
C 0.245 1.550 0.995
O -0.031 0.179 0.635
C -0.356 -0.054 -0.713
N 0.806 0.238 -1.533
O -1.412 0.748 -1.178
Si -0.983 -1.855 -0.744
S 0.584 -3.122 -0.061
H -0.058 1.270 2.969
H 1.504 1.116 2.512
H 1.030 1.936 0.349
H -0.666 2.129 0.856
H 0.624 -0.018 -2.496
H 1.594 -0.313 -1.215
H -1.021 1.569 -1.499
H -1.232 -2.256 -2.140
H -2.199 -1.980 0.075
H 0.664 -2.496 1.123

18
transition state, 37.1 kcal/mol above the reactant
N 0.484 1.520 2.514
C 0.165 1.510 1.129
O 0.146 0.152 0.627
C -0.405 -0.021 -0.656
N 0.703 0.326 -1.716
O -1.283 0.904 -1.087
Si -1.058 -1.799 -0.767
S 0.443 -3.212 -0.220
H -0.224 1.035 3.047
H 1.370 1.069 2.690
H 0.919 2.083 0.585
H -0.810 1.953 0.956
H 0.768 -0.336 -2.480
H 1.622 0.510 -1.329
H -0.179 1.149 -1.838
H -1.371 -2.101 -2.176
H -2.255 -1.881 0.081
H 0.708 -2.585 0.935

18
product, -10.5 kcal/mol relative to the reactant
N 0.137 1.817 2.950
C -0.243 1.783 1.587
O -0.313 0.405 1.107
C -0.682 0.255 -0.176
N 0.962 -0.395 -2.540
O -0.952 1.194 -0.894
Si -0.773 -1.590 -0.686
S 1.055 -2.648 -0.472
H -0.541 1.358 3.538
H 1.037 1.387 3.099
H 0.479 2.312 0.972
H -1.222 2.233 1.448
H 1.096 -0.914 -3.398
H 1.855 0.015 -2.298
H 0.325 0.369 -2.729
H -1.375 -1.674 -2.020
H -1.700 -2.200 0.293
H 0.601 -3.430 0.517

Bond lengths, start to saddle to product (Å; atoms in order): C4–N5 1.45, 1.57, 2.95; O6–H15 0.96, 1.36, 2.38; N5–H15 2.26, 1.21, 1.01